Isomers by computed energy, kJ/mol (gas phase, electronic energies; best shapes found; machine-learned potential, ±2 kJ/mol)

isomer,energy
NC(=O)C/C=C\C=O,0
C/C(=C\C=O)C(N)=O,1
NC(=O)C1C=COC1,11
C=C(CC=O)C(N)=O,12
N=C(O)C1C=COC1,58

isomer,energy
C=CCC(F)C=O,0
CC1COC=C1F,8
C=CCO/C=C/F,94
C=C[CH-]/[O+]=C\CF,229